Calculated start, saddle point and product (electronic energies, gas phase; ±3 kJ/mol)

CCC/C=C(\Cl)CBr → Br.C=C(Cl)/C=C/CC (loss of hydrogen bromide)

Start (Å)
C 0.25 -1.30 2.79
C 0.76 -0.72 1.48
C -0.38 -0.35 0.54
C 0.11 0.23 -0.75
C -0.57 1.04 -1.56
Cl -2.19 1.53 -1.18
C -0.04 1.59 -2.83
Br -0.85 0.74 -4.39
H 1.07 -1.59 3.45
H -0.37 -2.18 2.61
H -0.36 -0.57 3.32
H 1.37 0.17 1.68
H 1.42 -1.44 0.99
H -1.05 0.36 1.03
H -0.97 -1.24 0.33
H 1.10 -0.05 -1.08
H 1.03 1.40 -2.90
H -0.25 2.65 -2.94

Saddle point (Å), 216 kJ/mol above the start
C -0.08 -1.90 1.90
C 0.75 -0.69 1.48
C -0.07 0.25 0.62
C 0.56 1.13 -0.29
C -0.19 1.93 -1.16
Cl -1.66 2.65 -0.61
C -0.06 1.58 -2.47
Br -1.18 -0.94 -2.24
H 0.52 -2.58 2.51
H -0.43 -2.45 1.03
H -0.95 -1.60 2.48
H 1.11 -0.16 2.36
H 1.63 -1.02 0.92
H -0.99 0.62 1.07
H -0.49 -0.36 -0.35
H 1.54 0.84 -0.66
H 0.86 1.13 -2.81
H -0.81 1.83 -3.20

Product (Å), 53 kJ/mol from the start
C -0.04 -1.80 1.99
C 0.81 -0.58 1.63
C 0.05 0.40 0.79
C 0.43 0.80 -0.43
C -0.28 1.73 -1.29
Cl -1.76 2.40 -0.68
C 0.14 2.07 -2.51
Br -1.49 -2.04 -1.98
H 0.51 -2.48 2.64
H -0.32 -2.35 1.09
H -0.95 -1.51 2.50
H 1.12 -0.08 2.55
H 1.72 -0.88 1.11
H -0.88 0.79 1.20
H -0.98 -1.01 -1.14
H 1.35 0.41 -0.85
H 1.06 1.64 -2.90
H -0.42 2.75 -3.14

Bond lengths, start to saddle to product (Å; atoms in order): C3–H15 1.09, 1.22, 2.60; C7–Br8 1.96, 2.77, 4.45; Br8–H15 5.12, 2.10, 1.42